Calculated reactions, lowest barriers found (electronic energies, gas phase; reactants and products apart; closed-shell steps only; machine-learned potential, ±0.7 kcal/mol)

Start: C=NC[Si](C)(C)C.CO
1. COCNC[Si](C)(C)C; Ea = 42.3 kcal/mol; ΔE = -14.0 kcal/mol
2. C.C=NC[Si](C)(C)CO; Ea = 87.1 kcal/mol; ΔE = -0.3 kcal/mol

---

Start: COCSCN.NP1CCC1O
1. COCSP(N)C(O)CCCN; Ea = 77.6 kcal/mol; ΔE = -32.4 kcal/mol

---

Start: CC(=O)OC/N=C/B(O)O
1. C=NC(OC(C)=O)B(O)O; Ea = 37.1 kcal/mol; ΔE = 5.7 kcal/mol
2. C=C(O)OC/N=C/B(O)O; Ea = 77.1 kcal/mol; ΔE = 26.8 kcal/mol
3. CC(=O)/C(=N\CO)B(O)O; Ea = 83.3 kcal/mol; ΔE = 13.7 kcal/mol